Calculated reactions (gas phase, no zero-point energy; reactants and products apart; closed-shell steps only; machine-learned potential)

C[C:2](OC[SiH2][OH:3])=[CH2:1] → C[C:2]1([CH3:1])OC[SiH2][O:3]1 (rearrangement): broken O3–H4; formed C1–H4, C2–O3; ΔE = -9.6 ± 0.5 kcal/mol, barrier 37.7 ± 0.5 kcal/mol

C=C(C)[O:1][CH2:2][SiH2:3]O → C=C(C)[O:1][SiH:3](O)[CH3:2] (rearrangement): broken O1–C2, Si3–H4; formed O1–Si3, C2–H4; ΔE = -50.8 ± 0.5 kcal/mol, barrier 62.3 ± 0.5 kcal/mol

CC(=[CH2:1])[O:2][CH2:3][SiH2]O → CC([CH2:1][CH2:3][SiH2]O)=[O:2] ([1,3] shift of a group): broken O2–C3; formed C1–C3; ΔE = -24.4 ± 0.5 kcal/mol, barrier 68.0 ± 2.1 kcal/mol

C[C:2](OC[SiH2][OH:3])=[CH2:1] → C[CH:2]1OC[SiH2][O:3][CH2:1]1 (rearrangement): broken O3–H4; formed C1–O3, C2–H4; ΔE = -1.1 ± 0.5 kcal/mol, barrier 78.0 ± 0.5 kcal/mol

C[C:2](=[CH2:1])[O:3]C[SiH2]O → C[C:2]#[CH:1].O[SiH2]C[OH:3] (fragmentation): broken C1–H4, C2–O3; formed O3–H4; ΔE = 35.6 ± 0.5 kcal/mol, barrier 83.6 ± 0.5 kcal/mol

CC(N)(C=S)C(=[NH:1])[SH:2] → CC(N)(C=S)C([NH2:1])=[S:2] ([1,3] hydrogen shift): broken S2–H3; formed N1–H3; ΔE = -15.2 ± 0.6 kcal/mol, barrier 31.8 ± 0.6 kcal/mol

N[C:1]1=C(Cl)[CH:2]1N → N[C:1]/C(Cl)=[CH:2]/N (ring opening): broken C1–C2; ΔE = -17.3 ± 0.4 kcal/mol, barrier 9.0 ± 0.5 kcal/mol

NC1=[C:1](Cl)[CH:2]1N → N/C([C:1]Cl)=[CH:2]/N (ring opening): broken C1–C2; ΔE = 7.0 ± 0.4 kcal/mol, barrier 20.7 ± 0.6 kcal/mol

ClC1=C([NH2:1])[CH:2]1[NH2:3] → ClC1=[CH:2]C1=[NH:1].[NH3:3] (loss of ammonia): broken N1–H4, C2–N3; formed N3–H4; ΔE = 16.0 ± 0.4 kcal/mol, barrier 43.9 ± 0.4 kcal/mol

N[C:1]1=C(Cl)[CH:2]1[NH2:3] → N[C:1]1([NH2:3])C(Cl)=[CH:2]1 ([1,3] shift of a group): broken C2–N3; formed C1–N3; ΔE = 0.4 ± 0.4 kcal/mol, barrier 59.2 ± 0.4 kcal/mol

C[C@H]1P[O:3][C@H:2]([CH3:1])C1=N → CC(P[OH:3])C(=N)[CH:2]=[CH2:1] (rearrangement): broken C1–H4, C2–O3; formed O3–H4; ΔE = 11.1 ± 0.6 kcal/mol, barrier 65.0 ± 0.6 kcal/mol

C[C@H]1O[PH:1][C@H](C)[C:2]1=[NH:3] → C[C@H]1O[P:1]2[C@H](C)[C@:2]12[NH2:3] (rearrangement): broken P1–H4; formed P1–C2, N3–H4; ΔE = 16.3 ± 0.6 kcal/mol, barrier 66.4 ± 2.1 kcal/mol

C[C@@H]1C(=N)[C@@H:3](C)[PH:2][O:1]1 → CC(C(=N)[C:3](C)=[PH:2])[OH:1] (rearrangement): broken O1–P2, C3–H4; formed O1–H4; ΔE = 24.6 ± 0.6 kcal/mol, barrier 67.8 ± 0.6 kcal/mol

C[C@H]1PO[C@H:1](C)C1=[NH:2] → CC1PO[C:1](C)=C1[NH2:2] ([1,3] hydrogen shift): broken C1–H3; formed N2–H3; ΔE = 2.2 ± 0.6 kcal/mol, barrier 76.7 ± 0.6 kcal/mol

C[C@@H]1C(=N)[C@@H:1](C)[O:2][PH:3]1 → CC(C(=N)[C:1](C)=[O:2])[PH2:3] (rearrangement): broken C1–H4, O2–P3; formed P3–H4; ΔE = 14.1 ± 0.6 kcal/mol, barrier 84.6 ± 0.6 kcal/mol

C[C@H]1OP[C@H:1](C)[C:2]1=[NH:3] → CC(OP[CH2:1]C)[C:2]#[N:3] (rearrangement): broken C1–C2, N3–H4; formed C1–H4; ΔE = 6.9 ± 0.6 kcal/mol, barrier 95.4 ± 0.7 kcal/mol

C[C@H](P)[C@H](S)[OH:1].NCC(N=[O:3])=[S:2] → C[C@H](P)[C@H](S)[O:1][S:2]/C(CN)=N\[OH:3] (addition): broken O1–H4; formed O1–S2, H4–O3; ΔE = -24.4 ± 2.2 kcal/mol, barrier 24.3 ± 2.2 kcal/mol

C[C@@H:1]1N=NC[O:2][C@H:3]1C → C[C:1](/N=N\C[OH:2])=[CH:3]\C (rearrangement): broken C1–H4, O2–C3; formed O2–H4; ΔE = 16.6 ± 0.6 kcal/mol, barrier 72.5 ± 0.6 kcal/mol

C[C@@H]1O[CH2:3]N=N[C@H:2]1[CH3:1] → CC1O[CH:3]=NN=[CH:2]1.[CH4:1] (loss of methane): broken C1–C2, C3–H4; formed C1–H4; ΔE = 8.3 ± 0.6 kcal/mol, barrier 76.0 ± 0.6 kcal/mol

S/[N:2]=C(\C1CCC=N1)[CH3:1] → S[NH:2]C(C1CCC=N1)=[CH2:1] ([1,3] hydrogen shift): broken C1–H3; formed N2–H3; ΔE = 7.0 ± 0.6 kcal/mol, barrier 68.6 ± 0.7 kcal/mol

C/[C:1](=N/[SH:2])[CH:3]1CCC=N1 → C1=N[CH2:3]CC1.C[C:1]#[N+][S-:2] (fragmentation): broken C1–C3, S2–H4; formed C3–H4; ΔE = 25.8 ± 0.6 kcal/mol, barrier 71.5 ± 0.6 kcal/mol

S/N=[C:2](/[CH3:1])[CH:3]1CC[CH:4]=N1 → C1C[CH2:4]N=[CH:3]1.SN=[C:2]=[CH2:1] (fragmentation): broken C1–H5, C2–C3; formed C4–H5; ΔE = 38.2 ± 0.6 kcal/mol, barrier 77.3 ± 0.6 kcal/mol

C/C(=N/[SH:1])C1C[CH2:2][CH:3]=N1 → CC1=N[S:1][CH:3]=NC1C[CH3:2] (rearrangement): broken S1–H4, C2–C3; formed S1–C3, C2–H4; ΔE = -7.8 ± 0.6 kcal/mol, barrier 81.7 ± 0.6 kcal/mol

C/C(=N/[SH:1])C1CC[CH:2]=[N:3]1 → CC1=N[S:1][N:3]2C1CC[CH2:2]2 (rearrangement): broken S1–H4; formed S1–N3, C2–H4; ΔE = -6.7 ± 0.6 kcal/mol, barrier 84.6 ± 2.1 kcal/mol

CC(C)(O)CC(Cl)[C:1](C)([CH3:2])[Cl:3] → CC(C)(O)CC(Cl)[C:1](C)=[CH2:2].[ClH:3] (loss of hydrogen chloride): broken C1–Cl3, C2–H4; formed Cl3–H4; ΔE = 18.8 ± 0.8 kcal/mol, barrier 46.8 ± 0.8 kcal/mol

CC(C)(O)C[CH:1](Cl)[C:2](C)(C)[Cl:3] → CC(C)(O)C[C:1](Cl)=[C:2](C)C.[ClH:3] (loss of hydrogen chloride): broken C1–H4, C2–Cl3; formed Cl3–H4; ΔE = 16.7 ± 0.8 kcal/mol, barrier 47.6 ± 0.8 kcal/mol

CC(C)(Cl)C(Cl)[CH2:3][C:1](C)(C)[OH:2] → CC(C)(Cl)C(Cl)[CH3:3].C[C:1](C)=[O:2] (loss of acetone): broken C1–C3, O2–H4; formed C3–H4; ΔE = 7.8 ± 0.8 kcal/mol, barrier 86.4 ± 0.8 kcal/mol

CC(C)(Cl)C(Cl)C[C:1](C)([CH3:2])[OH:3] → CC(C)(Cl)C(Cl)C[C:1](C)=[O:3].[CH4:2] (loss of methane): broken C1–C2, O3–H4; formed C2–H4; ΔE = 7.5 ± 0.8 kcal/mol, barrier 88.2 ± 0.8 kcal/mol

CC(C)(Cl)C(Cl)[CH2:3][C:1](C)(O)[CH3:2] → CC(C)(Cl)C(Cl)/[CH:3]=[C:1](\C)O.[CH4:2] (loss of methane): broken C1–C2, C3–H4; formed C2–H4; ΔE = 17.1 ± 0.8 kcal/mol, barrier 109.8 ± 0.8 kcal/mol